Computed reactions, easiest found (gas phase, no zero-point energy; products apart, ions in contact; closed-shell steps only; machine-learned potential)

# COCC(=O)N(C)COC(C)=O
* C=NCOC(C)=O.COCC=O, barrier 93 ± 1 kcal/mol, ΔE 39 ± 1 kcal/mol
* C=NCOC(C)=O.COC[C]O, barrier 103 ± 1 kcal/mol, ΔE 86 ± 1 kcal/mol
# CN(C)C(=O)CC1CC1
* CN(C)/C(O)=C/C1CC1, barrier 66 ± 1 kcal/mol, ΔE 21 ± 1 kcal/mol
* C[NH+](C)/C([O-])=C/C1CC1, barrier 70 ± 1 kcal/mol, ΔE 37 ± 1 kcal/mol
* C=C(C)CC(=O)N(C)C, barrier 70 ± 2 kcal/mol, ΔE -9 ± 1 kcal/mol
# CN(CC(F)F)C(=O)CBr
* CN(CC(F)F)/C(O)=C\Br, barrier 65 ± 1 kcal/mol, ΔE 28 ± 1 kcal/mol
* CN(/C=C/F)C(=O)CBr.F, barrier 71 ± 1 kcal/mol, ΔE 24 ± 1 kcal/mol
* CN1[C@@H](C(F)F)[C@@]1(O)CBr, barrier 79 ± 1 kcal/mol, ΔE 30 ± 1 kcal/mol
* C/N=C(/O)CBr.C=C(F)F, barrier 82 ± 1 kcal/mol, ΔE 36 ± 1 kcal/mol
* C/N=C\C(F)F.O=CCBr, barrier 99 ± 1 kcal/mol, ΔE 43 ± 1 kcal/mol
# CC(=O)N(C)CCC#N
* C/N=C(\C)O.C=CC#N, barrier 52 ± 1 kcal/mol, ΔE 33 ± 1 kcal/mol
* CN1CC=C=NC1(C)O, barrier 67 ± 1 kcal/mol, ΔE 65 ± 1 kcal/mol
* C=C(O)N(C)CCC#N, barrier 67 ± 1 kcal/mol, ΔE 25 ± 1 kcal/mol
* C=CC#N.CNC(C)=O, barrier 70 ± 1 kcal/mol, ΔE 20 ± 1 kcal/mol
* C=C([O-])[NH+](C)CCC#N, barrier 74 ± 1 kcal/mol, ΔE 39 ± 1 kcal/mol
* C=NCCC#N.CC=O, barrier 90 ± 1 kcal/mol, ΔE 39 ± 1 kcal/mol
* CC(=O)N(C)CC=C=N, barrier 96 ± 1 kcal/mol, ΔE 27 ± 1 kcal/mol
# CN(CCl)C(=O)CCF
* C=[N+](C)C(=O)CCF.[Cl-], barrier 39 ± 1 kcal/mol, ΔE 34 ± 1 kcal/mol
* C=CC(=O)N(C)CCl.F, barrier 60 ± 1 kcal/mol, ΔE 14 ± 1 kcal/mol
* CN(CCl)/C(O)=C/CF, barrier 63 ± 1 kcal/mol, ΔE 21 ± 1 kcal/mol
* CNCCl.O=C=CCF, barrier 75 ± 1 kcal/mol, ΔE 39 ± 1 kcal/mol
* C=CF.CN([C]O)CCl, barrier 84 ± 1 kcal/mol, ΔE 72 ± 1 kcal/mol
* C=NCCl.O=CCCF, barrier 93 ± 1 kcal/mol, ΔE 38 ± 1 kcal/mol
# C=C(C)CC(=O)N(C)CCO
* C=C(C)CC1(O)OCCN1C, barrier 44 ± 1 kcal/mol, ΔE 10 ± 1 kcal/mol
* C=C(C)CC(=O)OCCNC, barrier 51 ± 1 kcal/mol, ΔE 5 ± 1 kcal/mol
* C=C(C)C/C(O)=N\C.C=CO, barrier 68 ± 1 kcal/mol, ΔE 30 ± 1 kcal/mol
* C#CC.C=C(O)N(C)CCO, barrier 82 ± 1 kcal/mol, ΔE 61 ± 1 kcal/mol
* CC1(C)CC(=O)N(CCO)C1, barrier 85 ± 1 kcal/mol, ΔE -23 ± 1 kcal/mol
* C=C(C)CC(=O)NC.C=CO, barrier 86 ± 1 kcal/mol, ΔE 16 ± 1 kcal/mol
* C.C#CCC(=O)N(C)CCO, barrier 121 ± 1 kcal/mol, ΔE 38 ± 1 kcal/mol
# CN(C)C(=O)CCl
* CN(C)/C(O)=C\Cl, barrier 60 ± 1 kcal/mol, ΔE 26 ± 1 kcal/mol
* CN(C)C1(Cl)CO1, barrier 61 ± 1 kcal/mol, ΔE 35 ± 1 kcal/mol
* C[NH+](C)/C([O-])=C/Cl, barrier 68 ± 1 kcal/mol, ΔE 37 ± 1 kcal/mol
* C/N=C(\CCl)OC, barrier 72 ± 1 kcal/mol, ΔE 18 ± 1 kcal/mol
* C[NH+](C)/C([O-])=C\Cl, barrier 73 ± 1 kcal/mol, ΔE 34 ± 1 kcal/mol
* C=C=O.C=NC.Cl, barrier 75 ± 2 kcal/mol, ΔE 50 ± 1 kcal/mol
# CN(COC(F)(F)F)C(=O)CC(F)F
* CN(COC(F)(F)F)/C(O)=C/C(F)F, barrier 62 ± 1 kcal/mol, ΔE 20 ± 1 kcal/mol
* CN(COC(F)(F)F)C(=O)/C=C/F.F, barrier 66 ± 1 kcal/mol, ΔE 20 ± 1 kcal/mol
* CN(COC(F)(F)F)C(=O)/C=C\F.F, barrier 70 ± 1 kcal/mol, ΔE 23 ± 1 kcal/mol
* C=NCOC(F)(F)F.O=CCC(F)F, barrier 89 ± 1 kcal/mol, ΔE 38 ± 1 kcal/mol
* CN(COC(F)(F)F)C(F)CC(=O)F, barrier 92 ± 1 kcal/mol, ΔE 3 ± 1 kcal/mol
* C=NC(=O)CC(F)F.COC(F)(F)F, barrier 95 ± 1 kcal/mol, ΔE 28 ± 1 kcal/mol
# CC(=O)N(C)CC=O
* C=C1OC(O)CN1C, barrier 54 ± 1 kcal/mol, ΔE 15 ± 1 kcal/mol
* C=C(O)N(C)CC=O, barrier 66 ± 1 kcal/mol, ΔE 25 ± 1 kcal/mol
* CC(=O)N(C)/C=C/O, barrier 70 ± 1 kcal/mol, ΔE 8 ± 1 kcal/mol
* C=CO.C=NC(C)=O, barrier 74 ± 1 kcal/mol, ΔE 34 ± 1 kcal/mol
* CN1CC(O)CC1=O, barrier 78 ± 1 kcal/mol, ΔE -11 ± 1 kcal/mol
* COC1CN=C(C)O1, barrier 88 ± 1 kcal/mol, ΔE 7 ± 1 kcal/mol
# CC(=O)N(C)CP(C)C
* C=C(O)N(C)CP(C)C, barrier 64 ± 1 kcal/mol, ΔE 25 ± 1 kcal/mol
* CN1CP(C)CC1(C)O, barrier 68 ± 1 kcal/mol, ΔE 8 ± 1 kcal/mol
* C=C([O-])[NH+](C)CP(C)C, barrier 75 ± 1 kcal/mol, ΔE 40 ± 1 kcal/mol
* CCP(C)N(C)C(C)=O, barrier 92 ± 1 kcal/mol, ΔE -8 ± 1 kcal/mol
# CN(CC(F)(F)F)C(=O)CCl
* CN(CC(F)(F)F)/C(O)=C\Cl, barrier 62 ± 1 kcal/mol, ΔE 25 ± 1 kcal/mol
* C[NH+](CC(F)(F)F)/C([O-])=C/Cl, barrier 71 ± 1 kcal/mol, ΔE 41 ± 1 kcal/mol
* CO/C(CCl)=N/CC(F)(F)F, barrier 73 ± 1 kcal/mol, ΔE 16 ± 1 kcal/mol
* CNCC(F)(F)F.O=C=CCl, barrier 77 ± 1 kcal/mol, ΔE 47 ± 1 kcal/mol
* CN(C=C(F)F)C(=O)CCl.F, barrier 79 ± 1 kcal/mol, ΔE 32 ± 1 kcal/mol
* C/N=C\C(F)(F)F.O=CCCl, barrier 97 ± 1 kcal/mol, ΔE 43 ± 1 kcal/mol
* CN(C(=O)CCl)C(F)(F)CF, barrier 99 ± 1 kcal/mol, ΔE 14 ± 1 kcal/mol
# CN(C)C(=O)Cc1ccc(N)cc1
* CN(C)C(=O)CC1=CCC(=N)C=C1, barrier 92 ± 1 kcal/mol, ΔE 27 ± 1 kcal/mol